Isomers by computed energy, kJ/mol (electronic energies, gas phase; best shapes found; machine-learned potential, ±3 kJ/mol)

isomer,energy
C=C/C(=C/C(N)=O)C(S)ON,0
C/C=C(\C(=S)ON)[C@@H]1O[C@H]1N,96
C=C/C(=C(\S)ON)C(O)C=N,112
C=C/C(=C(\S)ON)[C@@H]1O[C@H]1N,150